Calculated barriers (gas phase, no zero-point energy; ±2 kJ/mol)

From CCCN(C)/N=C\O
1. CCC[NH+](C)/N=C\[O-]; barrier 28 kJ/mol
2. C/N=N/CO.C=CC; barrier 255 kJ/mol